Computed reactions, easiest found (electronic energies, gas phase; products apart)

From CN(N)/C(NN)=C(/S)C=O

| product | barrier (kcal/mol) | reaction energy (kcal/mol) | kind |
|---|---|---|---|
| CN(N)/C(=[NH+]\N)C([S-])C=O | 36.9 ± 0.7 | 4.9 ± 0.7 | [1,2] hydrogen shift |
| C[NH+](N)/C(NN)=C(/[S-])C=O | 67.1 ± 2.1 | 13.4 ± 0.7 | [1,4] hydrogen shift |
| C=N/C(NN)=C(/S)C=O.N | 74.3 ± 0.7 | -7.8 ± 0.7 | loss of ammonia |